Lowest calculated barriers found (gas phase, electronic energies; reactants and products apart; closed-shell steps only; machine-learned potential)

product, barrier, reaction energy (kcal/mol)

# N=C1C=NCO1.NOCC1N=N1
N=C1OC=N[C@@H]1N1N[C@H]1CON	36.4 ± 0.8	-15.8 ± 0.8  (addition)
NC1(NOCC2N=N2)C=NCO1	40.4 ± 0.8	-11.7 ± 0.8  (addition)
NOCC1=NN1C1(N)C=NCO1	56.2 ± 0.8	+6.4 ± 0.8  (addition)
# C1=N[C@@H]2ON[C@H]12.C=C(O)C=S
O/C(=C/S)C[C@@]12C=N[C@@H]1ON2	51.6 ± 0.8	-22.3 ± 0.8  (addition)
# CCC1(N)CCPC1
C/C=C1\CCPC1.N	75.9 ± 0.6	+15.5 ± 0.6  (loss of ammonia)
C/C=C1/CCPC1.N	76.4 ± 0.6	+15.3 ± 0.6  (loss of ammonia)
CCC(=N)CCPC	93.4 ± 0.6	+11.0 ± 0.6
CCPCC(=N)CC	97.1 ± 0.6	+11.6 ± 0.6
CC.N=C1CCPC1	101.5 ± 0.6	+16.4 ± 0.6  (loss of ethane)
CC.NC1=CCPC1	107.0 ± 2.1	+16.9 ± 0.6  (loss of ethane)
# ClC1=C2CCNC2=NOC1
C=C(Cl)C1=C(N=O)NCC1	36.5 ± 0.7	+24.3 ± 0.7  (ring opening)
ClC1=CONC2=C1CCN2	51.1 ± 0.7	+16.6 ± 0.7  ([1,5] hydrogen shift)
ClC1=C2CCN=C2NOC1	68.3 ± 0.7	+1.4 ± 0.7  ([1,3] hydrogen shift)
ClC1C=C2CCNC2=NO1	96.9 ± 2.1	-3.6 ± 0.7
# CO[C@@H]1CN=C[C@H]1C
CC1C=CN=C1.CO	68.7 ± 0.6	+14.5 ± 0.6  (loss of methanol)
[C-]#[N+]CC(CC)OC	79.2 ± 0.6	+15.9 ± 0.6
C.COC1C=CN=C1	84.3 ± 0.6	+24.4 ± 0.6  (loss of methane)
# ClCN1CCO1
C=NCCl.C=O	38.3 ± 2.0	-22.8 ± 0.4  (retro-[2+2] cycloaddition)
ClN1CCOC1	47.4 ± 0.7	-24.3 ± 0.4
C=[N+]([O-])CCCl	63.2 ± 0.5	-12.0 ± 0.4
ClCN1[CH-]C[OH+]1	92.3 ± 0.4	+91.8 ± 0.4  (hydrogen shift)
# NC1=CCOOC1=O
N/C(=C/C=O)C(=O)O	38.6 ± 2.1	-64.3 ± 0.6
N=C1[C@@H]2COO[C@]12O	59.5 ± 0.6	+51.1 ± 0.6
# C#CC1=CCC=C1C(C)F
C#CC1=C(C(C)F)CC=C1	29.5 ± 0.7	-0.2 ± 0.7  ([1,5] hydrogen shift)